Computed reactions, easiest found (gas phase, electronic energies; relative to separate molecules; products apart, ions in contact; closed-shell steps only)

reaction, barrier, reaction energy (eV)
CC([OH2+])C(C)(C)O >> CC(O)C(C)(C)[OH2+]  0.03 ± 0.01  -0.07 ± 0.01
CC([OH2+])C(C)(C)O >> CC1[OH+]C1(C)C.O  0.89 ± 0.01  0.53 ± 0.01
CC([OH2+])C(C)(C)O >> CC(=[OH+])C(C)C.O  0.92 ± 0.01  -0.36 ± 0.01
CC([OH2+])C(C)(C)O >> C=CC(C)(C)[OH2+].O  1.15 ± 0.01  0.04 ± 0.01
C#C/C(C)=N/NC >> C#CC(C)=N.C=N  3.11 ± 0.02  0.10 ± 0.02
C#C/C(C)=N/NC >> C.C#CC(=C)N=N  3.36 ± 0.02  0.91 ± 0.02
C#C/C(C)=N/NC >> C=C=C(C)/N=N/C  3.48 ± 0.02  -0.04 ± 0.02
C[C@H]1O[C@@H]1CN=O >> C=NOC(C)C=O  1.92 ± 0.09  -1.11 ± 0.02
C[C@H]1O[C@@H]1CN=O >> C=COC(C)N=O  2.11 ± 0.02  -0.18 ± 0.02
C[C@H]1O[C@@H]1CN=O >> CC(O)/C=C\N=O  2.28 ± 0.02  -0.55 ± 0.02
C[C@H]1O[C@@H]1CN=O >> CC(O)/C=C/N=O  2.32 ± 0.02  -0.58 ± 0.02
C[C@H]1O[C@@H]1CN=O >> C=CC(O)CN=O  2.69 ± 0.02  -0.34 ± 0.02
C[C@H]1O[C@@H]1CN=O >> C[C@H]1O[C@@H]1/C=N/O  2.69 ± 0.02  -0.59 ± 0.02
C[C@H]1O[C@@H]1CN=O >> CC(=O)CCN=O  2.73 ± 0.09  -1.20 ± 0.02
CC(C)CC(=[NH2+])C(F)F >> C[C+](C)CC(N)C(F)F  1.58 ± 0.03  1.00 ± 0.03
CC(C)CC(=[NH2+])C(F)F >> C=C([NH3+])C(F)F.C=CC  2.03 ± 0.03  1.23 ± 0.03
CC(C)CC(=[NH2+])C(F)F >> CC(C)/C=C(/[NH3+])C(F)F  3.36 ± 0.03  0.29 ± 0.03
CCCC(=[NH2+])C=O >> CC/C=C(/N)C=[OH+]  1.95 ± 0.02  0.44 ± 0.02
CCCC(=[NH2+])C=O >> C=C.C=C([NH3+])C=O  2.07 ± 0.02  1.02 ± 0.02
CCCC(=[NH2+])C=O >> CCCC=[NH2+].[C-]#[O+]  2.94 ± 0.02  -0.45 ± 0.02
CCCC(=[NH2+])C=O >> O/C=C1/CCC[NH2+]1  3.09 ± 0.09  -0.44 ± 0.02
CCCC(=[NH2+])C=O >> [NH2+]=C1CCCC1O  3.21 ± 0.02  -0.91 ± 0.02
CN(C)CC=[NH2+] >> C[NH+](C)CC=N  0.11 ± 0.02  -0.36 ± 0.02
CN(C)CC=[NH2+] >> C[N+](C)=CCN  1.22 ± 0.02  -0.21 ± 0.02
CN(C)CC=[NH2+] >> C=[N+](C)CC=N.[H][H]  2.27 ± 0.02  1.28 ± 0.02
C/C(O)=C(/C)F.S=CC1C=CC1 >> C=C(F)[C@](C)(O)[C@@H]1CC[C@H]1C=S  1.46 ± 0.04  -1.30 ± 0.04
C[C@H](S)[C@@H]1COC1(C)C >> C=O.CC(C)=CC(C)S  2.61 ± 0.03  0.65 ± 0.03
C[C@H](S)[C@@H]1COC1(C)C >> C=CC1COC1(C)C.S  2.88 ± 0.03  0.98 ± 0.03
C[C@H](S)[C@@H]1COC1(C)C >> C=CC(C)S.CC(C)=O  2.92 ± 0.03  0.16 ± 0.03
C[C@H](S)[C@@H]1COC1(C)C >> C/C=C1\COC1(C)C.S  3.11 ± 0.03  0.95 ± 0.03
C[C@H](S)[C@@H]1COC1(C)C >> C/C=C/COC(C)(C)S  3.51 ± 0.09  0.08 ± 0.03
C[C@H](S)[C@@H]1COC1(C)C >> C.CC1(C)OCC1C=S  3.52 ± 0.03  0.91 ± 0.03